Isomers, calculated energies in kcal/mol (electronic energies, gas phase; best shapes found; machine-learned potential, ±0.6 kcal/mol)

isomer,energy
C=C(NC)N(C)C=O,0.0
C/N=C(/CC=O)NC,5.7
C/N=C1\CC(O)N1C,12.3

isomer,energy
CC(=O)C(F)CC(C)C,0.0
C=C(OC(C)C)C(C)F,16.9
C/C(F)=C(\C)OC(C)C,19.0
C=C(F)C(C)OC(C)C,19.3
CC(C)O[C@]1(C)C[C@@H]1F,32.4